[1,5] hydrogen shift: 6 computed examples (electronic energies, gas phase; closed-shell steps only)

(barrier, reaction energy; kJ/mol)
NC1=C(N=O)[C@H]2CO[C@@H]1C2>>N=C1/C(=N\O)[C@H]2CO[C@@H]1C2  16 ± 3  -40 ± 3
O=NO/C(Cl)=C(/CF)SNS>>O=NOC(Cl)/C(CF)=[S+]\N[S-]  127 ± 3  +98 ± 9
CC1=[NH+]C[BH-](C(=O)O)O1>>CC1=NC[BH-](C(O)=[OH+])O1  148 ± 3  +105 ± 3
C/N=C1\C(=O)NC1O>>C=NC1=C(O)NC1O  220 ± 2  +105 ± 2
CC1=CSCC(N)=C1C>>CC1=C(C)C(=N)CSC1  266 ± 3  0 ± 3
CC(O)C#CN=C=O>>CC(O)=C=C=NC=O  285 ± 2  +26 ± 2